Easiest reactions found, calculated (gas phase, electronic energies; relative to separate molecules; products apart, ions in contact; closed-shell steps only)

From C[C@H]1CC(O)(O)[C@@](N)(O)C1

| product | barrier (kcal/mol) | reaction energy (kcal/mol) | kind |
|---|---|---|---|
| CC1CC(=O)C(O)(O)C1.N | 38.0 ± 0.7 | 11.6 ± 0.7 | loss of ammonia |
| C[C@H]1CC(=O)[C@@](N)(O)C1.O | 48.9 ± 0.7 | 8.7 ± 0.7 | loss of water |
| CC1CC(=N)C(O)(O)C1.O | 57.4 ± 0.7 | 14.0 ± 0.7 | loss of water |
| CC(C)CC(O)(O)C(N)=O | 76.8 ± 0.7 | -6.9 ± 0.7 |  |
| CC(C)CC(N)(O)C(=O)O | 79.0 ± 0.7 | -3.3 ± 0.7 |  |
| CC(C)CC(O)(O)C(=N)O | 96.0 ± 0.7 | 8.3 ± 0.7 |  |

From CCNCSC.N=NC1=NC1=O

| product | barrier (kcal/mol) | reaction energy (kcal/mol) | kind |
|---|---|---|---|
| CC/[NH+]=C/SC.N/N=C1N=C\1[O-] | 19.6 ± 0.9 | -14.1 ± 0.8 | hydrogen transfer between molecules |

From C=C(S)CC=N.NCC(O)N=O

| product | barrier (kcal/mol) | reaction energy (kcal/mol) | kind |
|---|---|---|---|
| N=CCC(=[SH+])CN([O-])C(O)CN | 17.1 ± 0.9 | 6.3 ± 2.2 | addition |

From C=NC(N)(Cl)C1CC1

| product | barrier (kcal/mol) | reaction energy (kcal/mol) | kind |
|---|---|---|---|
| C=NC(=N)C1CC1.Cl | 21.8 ± 0.6 | 12.6 ± 0.6 | loss of hydrogen chloride |
| C=N.N=C(Cl)C1CC1 | 57.6 ± 0.6 | 15.5 ± 0.6 |  |
| C=CCC/N=C(\N)Cl | 60.8 ± 0.6 | -11.3 ± 0.6 |  |
| C/N=C(/N)Cl.C1=CC1 | 71.8 ± 0.6 | 42.3 ± 0.6 |  |
| C/N=C(\N)Cl.C1=CC1 | 75.8 ± 0.6 | 45.8 ± 0.6 |  |

From CSC(F)SCN

| product | barrier (kcal/mol) | reaction energy (kcal/mol) | kind |
|---|---|---|---|
| C=N.CSC(F)S | 44.5 ± 0.5 | 23.0 ± 0.5 |  |
| CF.NCSC=S | 82.7 ± 0.5 | 12.9 ± 0.5 | loss of fluoromethane |

From Clc1ccnn1C1CO1

| product | barrier (kcal/mol) | reaction energy (kcal/mol) | kind |
|---|---|---|---|
| O=CCn1nccc1Cl | 54.5 ± 2.1 | -20.5 ± 0.6 |  |
| CC(=O)n1nccc1Cl | 61.7 ± 2.1 | -34.5 ± 0.6 |  |
| Clc1cc[nH]n1.[C]1CO1 | 69.9 ± 0.6 | 57.2 ± 0.6 |  |
| O=CCC1(Cl)C=CN=N1 | 72.5 ± 0.6 | 2.6 ± 0.6 |  |
| Cl[C@]12C=CN3[C@H](CO1)N32 | 78.9 ± 0.7 | 24.5 ± 0.6 |  |

From CC/C=C(\Cl)Br

| product | barrier (kcal/mol) | reaction energy (kcal/mol) | kind |
|---|---|---|---|
| CC/C(Br)=C\Cl | 76.9 ± 0.4 | -3.4 ± 0.4 |  |
| ClC(Br)C1CC1 | 87.1 ± 2.1 | 4.9 ± 0.4 |  |
| CC/C(Cl)=C/Br | 94.4 ± 0.4 | -3.3 ± 0.4 |  |

From CC[C@]1(C)NC[C@@H](O)O1

| product | barrier (kcal/mol) | reaction energy (kcal/mol) | kind |
|---|---|---|---|
| CC/C(C)=N/CC(O)O | 43.6 ± 0.7 | 6.7 ± 0.6 |  |
| CCC1(C)NC=CO1.O | 70.8 ± 0.6 | 20.6 ± 0.6 | loss of water |
| CCC(C)(NC)OC=O | 84.6 ± 2.1 | -0.1 ± 0.6 |  |
| CCC1(C)[NH2+]C[C-](O)O1 | 86.5 ± 0.6 | 73.7 ± 0.6 | hydrogen shift |
| C.CCC1=NCC(O)O1 | 94.6 ± 0.6 | 6.8 ± 0.6 | loss of methane |
| CC.CC1=NCC(O)O1 | 97.7 ± 0.6 | 8.6 ± 0.6 | loss of ethane |